Loss of methanethiol: 6 computed examples (gas phase, no zero-point energy; products apart; closed-shell steps only; from a machine-learned potential)

barrier, reaction energy in kcal/mol
C=C=C(C)C(O)(S)SC | C#C/C(C)=C(/O)S.CS | 53.8 ± 0.7 | +18.6 ± 0.6
CSC(C)(Cl)C(C)(C)P | C=C(Cl)C(C)(C)P.CS | 69.4 ± 2.1 | +22.1 ± 0.7
BNC(CC)(CCC)SC | BN=C(CC)CCC.CS | 58.6 ± 0.7 | +22.7 ± 0.7
C=C=C(C)C(O)(S)SC | C=C=C(C)C(O)=S.CS | 33.6 ± 0.6 | +2.7 ± 0.6
CC(C)(C)C(O)([SiH3])CS | CC(C)(C)C(=O)[SiH3].CS | 85.3 ± 0.6 | +10.9 ± 0.6
C=C=C(C)C(O)(S)SC | C=C=C(C)C(=O)S.CS | 39.1 ± 0.6 | +0.2 ± 0.7